Calculated relative energies of isomers, kcal/mol (gas phase, no zero-point energy; best shapes found; ±0.5 kcal/mol)

C/C=C(/C=S)CC < CCC1=CSC1C < CC/C=C1/SC1C
0.0, 4.9, 10.1